Calculated reactions, lowest barriers found (gas phase, electronic energies; products apart; closed-shell steps only; machine-learned potential, ±0.5 kcal/mol)

# N/C=C\F
  N[C]CF   barrier 58 kcal/mol, ΔE = 28 kcal/mol
  C=C=N.F   barrier 77 kcal/mol, ΔE = 14 kcal/mol